Isomers, calculated energies in kJ/mol (gas phase, no zero-point energy; best shapes found; from a machine-learned potential, ±3 kJ/mol)

O=S([O-])Cc1ccccc1 < [O-]/S(O)=C/c1ccccc1 < [O-]/S(O)=C\c1ccccc1 < O=S(O)Cc1c[c-]ccc1
0, 111, 113, 249

---

CNC(=S)C(C)(C)N < CSC(=N)C(C)(C)N < C/N=C(\S)C(C)(C)N < C[NH2+]C1([S-])NC1(C)C
0, 36, 55, 195